Easiest reactions found, calculated (electronic energies, gas phase; relative to separate molecules; machine-learned potential, ±0.8 kcal/mol)

Start: C=C(F)N=C=O.CC1C=CN=N1
→ C[C@H]1[C@H]2C=NN1[C@](F)(N=C=O)C2: activation energy 24.7 kcal/mol   energy change -25.6 kcal/mol
→ C[C@H]1N=N[C@H]2C(=O)N=C(F)C[C@@H]12: activation energy 26.4 kcal/mol   energy change -31.3 kcal/mol
→ C[C@H]1[C@H]2C=NN1C[C@@]2(F)N=C=O: activation energy 28.2 kcal/mol   energy change -22.1 kcal/mol
→ C[C@H]1[C@H]2C=NN1C[C@]2(F)N=C=O: activation energy 28.8 kcal/mol   energy change -22.5 kcal/mol
→ C=C(F)N1C(=O)N2N=C[C@H]1[C@@H]2C: activation energy 42.9 kcal/mol   energy change +0.5 kcal/mol